Loss of acetaldehyde: 12 computed examples (gas phase, no zero-point energy; products apart; closed-shell steps only)

barrier, reaction energy in kJ/mol
C=C(N)N(C)C(C)O → C/N=C(/C)N.CC=O: 96 ± 2, 9 ± 2
C=CN(OCC)C(C)[SiH3] → C/C=N/C(C)[SiH3].CC=O: 125 ± 3, -133 ± 3
C=C(N)N(C)C(C)O → C=C(N)NC.CC=O: 168 ± 2, 47 ± 2
CC(O)N(C)SC[SiH2]N → CC=O.CNSC[SiH2]N: 180 ± 3, 56 ± 3
CC(O)N(C#CO)CN → CC=O.NCNC#CO: 190 ± 3, 61 ± 3
CCC#CC(=O)C(C)O → CC=O.CCC=C=C=O: 204 ± 2, 91 ± 2
C=C=C(CS)OCC → CC#CCS.CC=O: 209 ± 2, 23 ± 2
C[C@H](O)N(C)C1=NCN[C@@H]1N → CC=O.CNC1=NCNC1N: 217 ± 3, 51 ± 3
CCOC(=C=C=NC)C=O → C/N=C/C#CC=O.CC=O: 218 ± 3, 43 ± 3
CCCC(C)(C=S)C(C)=O → CC=O.CCCC(C)=C=S: 259 ± 3, 115 ± 3
CCC(CN[SiH2]C)C(C)=O → CC/C=C/N[SiH2]C.CC=O: 283 ± 3, 106 ± 3
C=C([C@@H](C)O)[C@H](C=O)CC → C=CC(C=O)CC.CC=O: 375 ± 2, 64 ± 2